Computed reactions, easiest found (gas phase, no zero-point energy; reactants and products apart; machine-learned potential)

C=C1[C@]2(C)[C@H](C)[C@]12CC
- C=C1C(C)=C(CC)C1C: barrier 223 ± 2 kJ/mol   energy change -108 ± 2 kJ/mol
- C/C=C1/C(C)=C(C)C1C: barrier 226 ± 2 kJ/mol   energy change -117 ± 2 kJ/mol
- C=C1/C(=C/C)[C@@H](C)[C@@H]1C: barrier 279 ± 2 kJ/mol   energy change -103 ± 2 kJ/mol


C=C(N)C(N)=S.FP1CC1
- NC(=S)C1(N)CCCP1F: barrier 195 ± 3 kJ/mol   energy change -174 ± 3 kJ/mol


CCC(C)C(C)(C)N=N
- CCC(C)C(C)C.N#N: barrier 228 ± 9 kJ/mol   energy change -212 ± 3 kJ/mol
- C=CCC.CC(C)=NN: barrier 239 ± 3 kJ/mol   energy change 72 ± 3 kJ/mol
- C/C=C\C.CC(C)=NN: barrier 247 ± 3 kJ/mol   energy change 66 ± 3 kJ/mol
- C=C(C)C(C)CC.N=N: barrier 272 ± 3 kJ/mol   energy change 101 ± 3 kJ/mol
- C.CCC(C)C(C)=[N+]=[N-]: barrier 281 ± 3 kJ/mol   energy change 63 ± 3 kJ/mol
- C.CCC=C(C)C.N#N: barrier 291 ± 3 kJ/mol   energy change -140 ± 3 kJ/mol
- CC(C)=[N+]=[N-].CCCC: barrier 313 ± 3 kJ/mol   energy change 78 ± 3 kJ/mol


C=CC(=S)C(=S)C=C
- C=CC1=[S+]CC=C1[S-]: barrier 92 ± 9 kJ/mol   energy change 13 ± 9 kJ/mol
- C=C=C(S)C(=S)C=C: barrier 268 ± 3 kJ/mol   energy change 55 ± 2 kJ/mol


C=C/C(C)=C(/C)CC
- C/C=C(C)\C(C)=C/C: barrier 170 ± 1 kJ/mol   energy change -7 ± 1 kJ/mol


C1P[SiH2][C@H]2O[C@@H]12
- O[C@@H]1[SiH2]P2C[C@@H]12: barrier 228 ± 9 kJ/mol   energy change 10 ± 2 kJ/mol
- O=CC1CP[SiH2]1: barrier 232 ± 9 kJ/mol   energy change -38 ± 2 kJ/mol
- OC1C=CP[SiH2]1: barrier 262 ± 2 kJ/mol   energy change -28 ± 2 kJ/mol
- OC1C=[SiH]PC1: barrier 262 ± 2 kJ/mol   energy change 30 ± 2 kJ/mol
- O=C1C[SiH2]PC1: barrier 266 ± 9 kJ/mol   energy change -118 ± 2 kJ/mol